Isomers, calculated energies in kcal/mol (gas phase, no zero-point energy; best shapes found; from a machine-learned potential)

| isomer | energy |
|---|---|
| O=C1C=CC(NC(=O)F)NC1 | 0.0 |
| C=CC(=O)CN/C=N\C(=O)F | 13.2 ± 0.8 |
| O=C1CN[C@H]2C[C@@H]1OC(F)=N2 | 14.7 ± 0.8 |
| N=C(F)OC1CC=NCC1=O | 22.3 ± 0.8 |
| O=C1CN2[C@H]3C[C@@H]1O[C@]2(F)N3 | 29.7 ± 0.8 |
| O[C@]12CN1[C@H]1C[C@@H]2OC(F)=N1 | 38.6 ± 0.8 |

| isomer | energy |
|---|---|
| CC(=O)C(=O)S | 0.0 |
| C=C(O)C(=O)S | 6.6 ± 0.4 |
| C=C(O)C(O)=S | 7.9 ± 0.4 |
| CC1(O)SC1=O | 16.9 ± 0.4 |
| C=C1OC1(O)S | 48.0 ± 0.4 |

| isomer | energy |
|---|---|
| C/C=C\C1=CC(C)(Cl)C1 | 0.0 |
| C/C=C\C1=CCC1(C)Cl | 0.7 ± 0.6 |
| C=CC(C=C)/C=C(\C)Cl | 3.8 ± 0.6 |
| C=CC[C@@H]1C=C[C@@]1(C)Cl | 7.6 ± 0.6 |
| C=C[C@H]1[C@@H]2C[C@@](C)(Cl)[C@H]12 | 12.0 ± 0.6 |

| isomer | energy |
|---|---|
| C[C@H]1C(=O)CC(N)=N[C@H]1C | 0.0 |
| CC1=C(O)CC(N)=NC1C | 7.8 ± 0.7 |
| CC(=C=O)C(C)/N=C(\C)N | 26.4 ± 0.7 |
| CC1=N[C@]2(N)C[C@]2(O)[C@@H]1C | 27.8 ± 0.7 |
| C/C(O)=C(/C)C(C)N=C=N | 30.4 ± 0.7 |

| isomer | energy |
|---|---|
| N#[N+]C[Si@H](N[S-])[C@@H](N)CN | 0.0 |
| N[C@H]1C[NH2+][Si@]12CNNS[N-]2 | 4.7 ± 2.1 |
| N=NC[Si@H](N=S)[C@@H](N)CN | 21.1 ± 2.1 |
| [N-]=NC[Si@H](N=[SH+])[C@@H](N)CN | 21.7 ± 2.1 |
| NCC(N)/[Si](CN=[NH2+])=N/[S-] | 38.0 ± 2.1 |

| isomer | energy |
|---|---|
| C=C(/C=C(\C)O)C/N=C/C | 0.0 |
| C=C[C@@H]1[C@](C)(O)[C@@]1(C)N=C | 13.6 ± 0.7 |
| C=C=C[C@](C)(O)[C@@H](C)N=C | 17.9 ± 0.7 |